Calculated start, saddle point and product (electronic energies, gas phase; machine-learned potential, ±0.6 kcal/mol)

C=C=C(O)CN(C)SC → C=CC(=O)CN(C)SC ([1,3] hydrogen shift)

Start (Å)
C 0.05 -2.72 -0.37
C 0.41 -1.79 0.48
C 0.84 -0.88 1.31
O 1.69 -1.15 2.36
C 0.48 0.57 1.32
N -0.30 0.99 0.16
C -1.02 2.23 0.44
S 0.66 1.10 -1.26
C -0.45 0.31 -2.42
H -0.84 -3.31 -0.22
H 0.63 -2.93 -1.26
H 1.90 -2.09 2.35
H 1.41 1.15 1.44
H -0.12 0.76 2.21
H -1.60 2.51 -0.43
H -0.35 3.06 0.71
H -1.71 2.06 1.27
H -1.37 0.88 -2.54
H 0.08 0.28 -3.37
H -0.67 -0.70 -2.09

Saddle point (Å), 48.1 kcal/mol above the start
C 0.24 -2.57 -0.22
C 0.44 -2.12 1.02
C 0.88 -0.86 1.49
O 1.77 -1.11 2.39
C 0.47 0.57 1.34
N -0.32 0.87 0.16
C -0.97 2.17 0.30
S 0.67 0.81 -1.26
C -0.58 0.30 -2.43
H 0.03 -3.62 -0.39
H 0.35 -1.94 -1.10
H 1.41 -2.27 2.16
H 1.37 1.18 1.44
H -0.15 0.80 2.21
H -1.54 2.40 -0.60
H -0.26 2.99 0.48
H -1.67 2.12 1.14
H -1.32 1.08 -2.58
H -0.06 0.12 -3.37
H -1.06 -0.62 -2.09

Product (Å), -25.5 kcal/mol from the start
C -0.89 -2.01 0.61
C 0.39 -1.96 0.99
C 1.08 -0.73 1.45
O 2.15 -0.82 2.01
C 0.41 0.63 1.32
N -0.11 0.91 -0.01
C -0.76 2.22 -0.05
S 1.11 0.74 -1.22
C 0.19 -0.22 -2.42
H -1.35 -2.96 0.35
H -1.50 -1.13 0.56
H 1.00 -2.85 1.04
H 1.15 1.37 1.65
H -0.43 0.67 2.02
H -1.13 2.41 -1.05
H -0.09 3.03 0.24
H -1.61 2.21 0.64
H -0.69 0.32 -2.75
H 0.86 -0.37 -3.27
H -0.09 -1.18 -2.00

Changing bonds at start, saddle and product (Å; atoms numbered as listed): O4–H12 0.96, 1.23, 2.53; C2–H12 2.41, 1.51, 1.08


NN(C(=O)O)C(F)F → NNC(F)F.O=C=O (loss of carbon dioxide)

Start (Å)
O -0.86 1.47 -1.24
C 0.29 1.03 -0.70
O 1.35 1.47 -1.05
N 0.16 0.07 0.30
N 1.35 -0.34 0.94
C -0.76 -1.00 0.15
F -0.18 -2.07 -0.43
F -1.20 -1.41 1.36
H -1.60 1.30 -0.65
H 2.09 -0.34 0.25
H 1.57 0.36 1.63
H -1.61 -0.71 -0.46

Saddle point (Å), 36.9 kcal/mol above the start
O -0.78 1.81 -0.89
C 0.22 1.02 -1.01
O 1.17 0.86 -1.71
N -0.07 0.14 0.28
N 1.00 -0.02 1.20
C -0.67 -1.13 -0.04
F 0.28 -2.00 -0.44
F -1.26 -1.63 1.05
H -0.88 1.11 0.20
H 1.83 -0.23 0.65
H 1.14 0.89 1.64
H -1.40 -1.00 -0.84

Product (Å), -11.6 kcal/mol from the start
O -0.35 0.96 -2.60
C 0.71 1.02 -2.13
O 1.78 1.09 -1.69
N -0.16 0.25 0.54
N 1.09 -0.17 1.07
C -1.02 -0.84 0.30
F -0.51 -1.64 -0.65
F -1.20 -1.63 1.40
H -0.63 0.94 1.10
H 1.80 0.46 0.72
H 1.08 -0.15 2.08
H -2.00 -0.47 -0.02

Bond lengths, start to saddle to product (Å; atoms in order): O1–H9 0.96, 1.30, 3.71; C2–N4 1.40, 1.58, 2.91; N4–H9 2.34, 1.26, 1.01